Isomers, calculated energies in kJ/mol (gas phase, no zero-point energy; best shapes found; machine-learned potential, ±3 kJ/mol)

isomer,energy
NOCN1CCC(S)C1,0
C=CC(S)CNCON,50
CN(CCC=S)CON,70
NOC[NH+]1CC[C-](S)C1,240

isomer,energy
N=C(SC(=O)S)C(F)C1CC1,0
N[C@]1(SC(=O)S)[C@H]2C[C@H]2[C@H]1F,18
N[C@]1(SC(O)=S)[C@H]2C[C@H]2[C@H]1F,43